Loss of water, calculated (gas phase, electronic energies; products apart; closed-shell steps only; machine-learned potential)

(reaction energy, barrier; kcal/mol)
- CN/N=C1\CCC1N(O)S → CN/N=C1\CCC1N=S.O: -8 ± 2, 42 ± 1
- CC(=O)C(C)(O)C#CS → CC(=O)C(C)=C=C=S.O: 6 ± 1, 42 ± 1
- CP[C@H](O)[C@H](C)C1=CC1 → C/P=C/C(C)C1=CC1.O: 11 ± 1, 56 ± 1
- C/C=C1\CNC1(C)O → C=C1NC/C1=C\C.O: 18 ± 1, 58 ± 1
- CC1COCN1O → CC1=NCOC1.O: -31 ± 1, 58 ± 1
- CC(=O)C(N)(O)CBr → CC(=O)C(=N)CBr.O: 13 ± 1, 59 ± 1
- CNC(C)(CF)CC(=N)O → CN1C(=N)CC1(C)CF.O: 15 ± 1, 60 ± 1
- CCCC(=O)NCO → C=NC(=O)CCC.O: 26 ± 1, 61 ± 1
- CC[C@H](O)O[C@H](C)[SiH2]C → C/C=C/OC(C)[SiH2]C.O: 19 ± 1, 67 ± 1
- OC1CCN([SiH3])O1 → O.[SiH3]N1CC=CO1: 21 ± 1, 68 ± 1
- CNC(C)(CF)CC(=N)O → CNC(C)(CF)CC#N.O: 6 ± 1, 68 ± 1
- CC1(O)CCS1 → C=C1CCS1.O: 18 ± 1, 70 ± 1
- CC[C@](C)(O)[C@H](S)CN → C/C=C(\C)C(S)CN.O: 16 ± 1, 71 ± 1
- C=C/C(=C/OC)C(C)O → C=CC(C=C)=COC.O: 14 ± 1, 71 ± 1
- CC[C@](C)(O)[C@H](S)CN → CC/C(C)=C(\S)CN.O: 16 ± 1, 71 ± 1
- C=C=C(CO)C(C)O → C#C/C(=C\C)CO.O: 12 ± 1, 71 ± 1
- OCCN(O)CSS → C=CN(O)CSS.O: 11 ± 1, 73 ± 1
- C[C@H](O)[C@@H](F)[C@]1(C)C=N1 → C=C[C@@H](F)[C@]1(C)C=N1.O: 17 ± 1, 73 ± 1
- CC[SiH](C)CO → C=[Si](C)CC.O: 24 ± 1, 73 ± 1